Calculated reaction energies (electronic energies, gas phase; products apart; from a machine-learned potential, ±2 kJ/mol)

{
 "reactant": "CCCC(=S)OC",
 "reactions_kj_mol": [
  {
   "product": "CCCC(=O)SC",
   "reaction_energy": -59,
   "type": "[1,3] shift of a group"
  },
  {
   "product": "CC/C=C(/S)OC",
   "reaction_energy": 74,
   "type": "[1,3] hydrogen shift"
  },
  {
   "product": "C=C.C=C(S)OC",
   "reaction_energy": 182,
   "type": "loss of ethylene"
  },
  {
   "product": "CCC=C=S.CO",
   "reaction_energy": 150,
   "type": "loss of methanol"
  },
  {
   "product": "C=O.CCCC=S",
   "reaction_energy": 121,
   "type": "loss of formaldehyde"
  },
  {
   "product": "COC1(S)CCC1",
   "reaction_energy": 82
  }
 ]
}